Calculated reactions, lowest barriers found (electronic energies, gas phase; relative to separate molecules; products apart, ions in contact; closed-shell steps only)

reaction, reaction energy, barrier (kJ/mol)
C=C(CO)/N=C/CCCl>>C=C1COC(CCCl)N1,-36 ± 3,244 ± 3
C=C(CO)/N=C/CCCl>>C=C/C=N/C(=C)CO.Cl,+64 ± 3,253 ± 3
C=C(CO)/N=C/CCCl>>C=C=NCCCCl.C=O,+119 ± 3,254 ± 3
C=C(CO)/N=C/CCCl>>C/C(CO)=N\[C@H]1C[C@@H]1Cl,+19 ± 3,261 ± 3
C=C(CO)/N=C/CCCl>>C=C/N=C/CCCl.C=O,+82 ± 3,437 ± 3
O=NBCOCO>>OCOCN1BO1,-111 ± 2,149 ± 2
O=NBCOCO>>COC(O)BN=O,+10 ± 2,349 ± 9
O=NBCOCO>>O=COCBN=O.[H][H],+43 ± 2,373 ± 9
C=C1OC(=O)NC1NC=O>>C=C(O)C(N=C=O)NC=O,+60 ± 3,196 ± 3
C=C1OC(=O)NC1NC=O>>C=C1OC(=O)NC1/N=C/O,+50 ± 3,206 ± 3
C=C1OC(=O)NC1NC=O>>C=C1OC(O)=NC1NC=O,+67 ± 3,247 ± 3
C=C1OC(=O)NC1NC=O>>C=C1OC(=O)[NH2+]C1/N=C\[O-],+227 ± 3,248 ± 3
C=C1OC(=O)NC1NC=O>>C=C1[C]NC(=O)O1.N=CO,+255 ± 3,253 ± 3
CC(C)=CN=S.CN1C=C1CF>>CC(C)/C=N\[S-].C[N+]1=CC/1=C/F,+23 ± 9,184 ± 9
CO/C=C/SC1(Br)N=NCN1>>Br.CO/C=C/Sc1nnc[nH]1,-61 ± 3,57 ± 3
CO/C=C/SC1(Br)N=NCN1>>COC(C=S)N1CNC(Br)=N1,+21 ± 3,147 ± 3
CO/C=C/SC1(Br)N=NCN1>>Brc1nnc[nH]1.CO/C=C/S,-15 ± 3,161 ± 3
CO/C=C/SC1(Br)N=NCN1>>CO[C@H]1CS[C@@]2(Br)NC=NN12,-93 ± 3,207 ± 3
CO/C=C/SC1(Br)N=NCN1>>COC[C@H]1S[C@@]2(Br)NC=NN12,-10 ± 3,216 ± 3
C=C=C(N)NN.CONC(O)S>>C=C[C@](N)(NN)S[C@H](O)NOC,-131 ± 4,45 ± 4
B1C=NC12N=CC=NO2>>B1C=NC2=NC=CN1O2,-78 ± 3,105 ± 3
B1C=NC12N=CC=NO2>>O=N/C=C\N=C1\BC=N1,+107 ± 9,129 ± 3
B1C=NC12N=CC=NO2>>B1C=NC2(N=CC=N2)O1,-397 ± 3,134 ± 3
C=C(C)[C@H](N)[C@H](C)Cl>>C=C(C)/C(N)=C\C.Cl,+68 ± 2,234 ± 2
C=C(C)[C@H](N)[C@H](C)Cl>>C=CC(N)C(=C)C.Cl,+95 ± 2,241 ± 2
C=C(C)[C@H](N)[C@H](C)Cl>>C=CCl.CC(C)=CN,+108 ± 2,260 ± 2
C=C(C)[C@H](N)[C@H](C)Cl>>C=C(C)C([NH3+])[C-](C)Cl,+272 ± 2,284 ± 2
C=C(C)[C@H](N)[C@H](C)Cl>>C/C(=C/C(C)Cl)CN,+14 ± 2,321 ± 9
C=C(C)[C@H](N)[C@H](C)Cl>>C=C(C)C=N.CCCl,+74 ± 2,435 ± 2